Calculated reactions (gas phase, electronic energies; products apart; closed-shell steps only; ±0.6 kcal/mol)

CC1(C)C=C[C@H:2]([NH2:3])[C@H:1]1C>>CC1(C)C=C[CH:2]=[C:1]1C.[NH3:3]
broken C1–H4, C2–N3; formed N3–H4
reaction energy +9.7 kcal/mol, barrier 76.3 kcal/mol

C[C@@H]1[C@@H]([NH2:1])[CH:2]=[CH:3]C1(C)C>>C[C@@H]1[C@H]2[NH:1][C@H:2]2[CH2:3]C1(C)C
broken N1–H4; formed N1–C2, C3–H4
reaction energy +13.4 kcal/mol, barrier 79.6 kcal/mol

C[C@H]1C(C)(C)C=[CH:3][C@@H:1]1[NH2:2]>>CC(C(C)(C)C=[CH2:3])[CH:1]=[NH:2]
broken C1–C3, N2–H4; formed C3–H4
reaction energy +15.5 kcal/mol, barrier 99.2 kcal/mol

CC1(C)C=C[C@H:2]([NH2:3])[C@H:1]1C>>CC(C)(/C=C\[CH:2]=[NH:3])[CH2:1]C
broken C1–C2, N3–H4; formed C1–H4
reaction energy +15.2 kcal/mol, barrier 101.0 kcal/mol


C[C@@H:1]([C@H](S)CCCl)[NH:2][OH:3]>>C[C:1](C(S)CCCl)=[NH:2].[OH2:3]
broken C1–H4, N2–O3; formed O3–H4
reaction energy -27.4 kcal/mol, barrier 61.4 kcal/mol

ON[C@H:2]([C@@H](CCCl)[SH:3])[CH3:1]>>ON[C@@H:2]1[C@@H](CCCl)[S:3]1.[CH4:1]
broken C1–C2, S3–H4; formed C1–H4, C2–S3
reaction energy +16.7 kcal/mol, barrier 73.7 kcal/mol


C=[C:1]=C(C)[O:2][CH:3](C)N=[O:4]>>C=[C:1](C(C)=[O:2])[O:4]/N=[CH:3]/C
broken O2–C3; formed C1–O4
reaction energy -40.6 kcal/mol, barrier 29.2 kcal/mol